Calculated reactions, lowest barriers found (gas phase, no zero-point energy; relative to separate molecules; from a machine-learned potential, ±0.8 kcal/mol)

PC#CCCl.S=C1CCC=N1
  P=C=C(CCl)C1CCC(=S)N1   Ea = 17.5 kcal/mol, ΔE = -38.4 kcal/mol  (addition)
  PC(=C=CCl)C1CCC(=S)N1   Ea = 25.8 kcal/mol, ΔE = -30.5 kcal/mol  (addition)
  PC1=C(CCl)SC2=NC1CC2   Ea = 27.9 kcal/mol, ΔE = -5.9 kcal/mol  ([4+2] cycloaddition)
  PC(=C=CCl)SC1CCC=N1   Ea = 28.7 kcal/mol, ΔE = -14.2 kcal/mol  (addition)
  PC1=C(CCl)C2CCC(=N2)S1   Ea = 29.3 kcal/mol, ΔE = -7.3 kcal/mol  ([4+2] cycloaddition)
  P/C=C(\CCl)N1C=CCC1=S   Ea = 32.3 kcal/mol, ΔE = -40.4 kcal/mol  (addition)